Computed reactions, easiest found (electronic energies, gas phase; reactants and products apart; closed-shell steps only)

Start: C[C@@H]1[C@@H](C)C1(F)NO

| product | barrier (kJ/mol) | reaction energy (kJ/mol) |
|---|---|---|
| C[C@H]1C(=[NH+][O-])[C@@H]1C.F | 143 ± 2 | 118 ± 2 |
| C[C@H]1C(=NO)[C@@H]1C.F | 226 ± 2 | 59 ± 2 |
| CCC(C)/C(F)=[NH+]/[O-] | 288 ± 2 | -15 ± 2 |
| C[C@@H](O)[C@]1(F)N[C@@H]1C | 359 ± 4 | -129 ± 2 |

Start: CC(F)N1CCCC/C1=C/S

| product | barrier (kJ/mol) | reaction energy (kJ/mol) |
|---|---|---|
| C=CCC/C(CS)=N\C(C)F | 284 ± 3 | 55 ± 3 |
| C=CF.S/C=C1/CCCCN1 | 317 ± 3 | 93 ± 3 |
| CCF.S=CC1=NCCCC1 | 375 ± 9 | 67 ± 3 |

Start: C/C=C(\F)C(O)=S

| product | barrier (kJ/mol) | reaction energy (kJ/mol) |
|---|---|---|
| C/C=C(\F)C(=O)S | 122 ± 2 | -9 ± 2 |
| CCC1(F)SC1=O | 240 ± 2 | 29 ± 2 |
| C=C/C(F)=C(/O)S | 274 ± 2 | 67 ± 2 |
| C/C(F)=C/C(O)=S | 485 ± 2 | -9 ± 2 |

Start: CC(=S)C(=O)S.CC(Cl)SC#N

| product | barrier (kJ/mol) | reaction energy (kJ/mol) |
|---|---|---|
| C=C(SC(=N)SC(C)Cl)C(=O)S | 101 ± 4 | -38 ± 4 |

Start: C=C(N)/C=C/F.C=CCOC=S

| product | barrier (kJ/mol) | reaction energy (kJ/mol) |
|---|---|---|
| NC1=C[C@@H](F)[C@@H](COC=S)CC1 | 88 ± 4 | -211 ± 4 |
| C=CCO[C@@H]1SCC(N)=C[C@H]1F | 91 ± 4 | -116 ± 4 |
| NC1=C[C@@H](F)C[C@@H](COC=S)C1 | 103 ± 4 | -207 ± 4 |
| N=C(/C=C/F)CCCCOC=S | 115 ± 4 | -112 ± 4 |

Start: CNOCCl.C[N+]12C=C1[CH-]2

| product | barrier (kJ/mol) | reaction energy (kJ/mol) |
|---|---|---|
| CNOC(Cl)C1[C-]2C[N+]21C | 110 ± 3 | -246 ± 3 |

Start: O=C(F)ON1NN1S.SC1C=NC1

| product | barrier (kJ/mol) | reaction energy (kJ/mol) |
|---|---|---|
| F[C@@H](O[C@H]1N=C[C@@H]1S)ON1NN1S | 243 ± 4 | 7 ± 4 |

Start: C[C@@H](S)C[C@H](Br)[Si@@](C)(O)CO

| product | barrier (kJ/mol) | reaction energy (kJ/mol) |
|---|---|---|
| C[C@H](C[C@@H](C)S)[Si@@](O)(Br)CO | 212 ± 3 | -104 ± 3 |
| Br.C[C@@H](S)/C=C/[Si@@](C)(O)CO | 218 ± 3 | 93 ± 3 |
| C/C=C/[C@H](Br)[Si@@](C)(O)CO.S | 288 ± 4 | 81 ± 3 |
| C=CC[C@H](Br)[Si@@](C)(O)CO.S | 292 ± 3 | 101 ± 3 |
| C[C@@H](CS)[C@H](Br)[Si@@](C)(O)CO | 372 ± 4 | 7 ± 3 |
| C[Si@](O)(CO)[C@@H](Br)CCCS | 384 ± 3 | 8 ± 3 |